Easiest reactions found, calculated (gas phase, electronic energies; relative to separate molecules)

**CB(O)P.CC1=C(F)S1**

| product | reaction energy (kJ/mol) | barrier (kJ/mol) |
|---|---|---|
| CC1=[PH2][B-](C)(O)[S+]=C1F | -290 ± 3 | 59 ± 9 |
| C[B-]1(P)[OH+]C1(C)C(F)=S | -102 ± 3 | 63 ± 3 |